Easiest reactions found, calculated (gas phase, no zero-point energy; products apart)

Reactions of C[SiH2]C(=O)C(F)=C=O
1. C[SiH2]C1=C(F)C(=O)O1; barrier 43 ± 2 kJ/mol, ΔE 10 ± 2 kJ/mol  (ring closure (ring of 4))
2. C[SiH]1O/C1=C(\F)C=O; barrier 103 ± 2 kJ/mol, ΔE -53 ± 2 kJ/mol
3. C[Si@H]1C(=O)[C@@]1(F)C=O; barrier 127 ± 3 kJ/mol, ΔE 75 ± 2 kJ/mol
4. C[Si@@H]1C(=O)[C@@H](F)C1=O; barrier 184 ± 2 kJ/mol, ΔE -10 ± 2 kJ/mol
5. C[SiH2]O[C]C(F)=C=O; barrier 189 ± 3 kJ/mol, ΔE 161 ± 9 kJ/mol  ([1,4] shift of a group)
6. C[SiH2]C(F)=C=O.[C-]#[O+]; barrier 195 ± 2 kJ/mol, ΔE -9 ± 2 kJ/mol  (loss of carbon monoxide)
7. C[SiH]1C(=O)C(F)=C1O; barrier 235 ± 2 kJ/mol, ΔE -67 ± 2 kJ/mol

---

Reactions of CCC(C)(CN)N=C=O
1. CCC1(C)CNC(O)=N1; barrier 200 ± 3 kJ/mol, ΔE -9 ± 3 kJ/mol
2. C=C(CC)CN.N#CO; barrier 228 ± 3 kJ/mol, ΔE 194 ± 3 kJ/mol
3. C/C=C(\C)CN.N#CO; barrier 232 ± 3 kJ/mol, ΔE 190 ± 3 kJ/mol
4. C/C=C(\C)CN.N=C=O; barrier 249 ± 3 kJ/mol, ΔE 87 ± 3 kJ/mol  (loss of isocyanic acid)
5. CC/C(C)=C/N.N=C=O; barrier 252 ± 3 kJ/mol, ΔE 69 ± 3 kJ/mol  (loss of isocyanic acid)
6. C=C(CC)CN.N=C=O; barrier 256 ± 3 kJ/mol, ΔE 91 ± 3 kJ/mol  (loss of isocyanic acid)
7. CCC1(C)CNC(=O)N1; barrier 269 ± 3 kJ/mol, ΔE -74 ± 3 kJ/mol
8. C=N.CC/C(C)=N/C=O; barrier 292 ± 3 kJ/mol, ΔE 159 ± 3 kJ/mol
9. C/C(CN)=N/C=O.C=C; barrier 310 ± 3 kJ/mol, ΔE 178 ± 3 kJ/mol  (loss of ethylene)

---

Reactions of C=CO/C(O)=C/CC(=C)O
1. C=COC1=CCC(C)(O)O1; barrier 136 ± 2 kJ/mol, ΔE -53 ± 2 kJ/mol
2. C=C(O)CC=C=O.CC=O; barrier 146 ± 2 kJ/mol, ΔE 20 ± 2 kJ/mol  (loss of acetaldehyde)

---

Reactions of C=C=C1C[C@H](O)[C@@H]1O
1. CC#CCC(O)C=O; barrier 141 ± 1 kJ/mol, ΔE -72 ± 1 kJ/mol
2. C=C/C(=C\O)CC=O; barrier 170 ± 1 kJ/mol, ΔE -118 ± 1 kJ/mol
3. C=C=C(C)C(O)C=O; barrier 319 ± 1 kJ/mol, ΔE -64 ± 1 kJ/mol

---

Reactions of C=NC(=N)Cl
1. N=C=NCCl; barrier 159 ± 1 kJ/mol, ΔE -17 ± 1 kJ/mol  ([1,3] shift of a group)
2. N=C1CN1Cl; barrier 307 ± 2 kJ/mol, ΔE 201 ± 1 kJ/mol
3. C=N/C=N\Cl; barrier 376 ± 2 kJ/mol, ΔE 113 ± 2 kJ/mol

---

Reactions of C=C[C@]1(S)[C@@H](C)[C@H]1N
1. C=CC(=S)C(N)CC; barrier 218 ± 2 kJ/mol, ΔE -56 ± 2 kJ/mol
2. C[C@H]1[C@@H](N)[C@@]12S[C@H]2C; barrier 236 ± 2 kJ/mol, ΔE 3 ± 2 kJ/mol
3. C=C=C(S)C(N)CC; barrier 257 ± 9 kJ/mol, ΔE 11 ± 2 kJ/mol

---

Reactions of C/C=C/C1(S)COC1=N
1. C=C(S)/C=C/C.N=C=O; barrier 205 ± 3 kJ/mol, ΔE -42 ± 3 kJ/mol  (retro-[2+2] cycloaddition)
2. C/C=C/C1(CO)SC1=N; barrier 216 ± 3 kJ/mol, ΔE 14 ± 3 kJ/mol
3. C/C=C/C(S)=C=N.C=O; barrier 261 ± 3 kJ/mol, ΔE 123 ± 3 kJ/mol  (retro-[2+2] cycloaddition)
4. C=C[C@@H]1[C@@]2(N)OC[C@@]12S; barrier 274 ± 3 kJ/mol, ΔE 106 ± 3 kJ/mol
5. C/C=C/C(S)(C#N)CO; barrier 298 ± 3 kJ/mol, ΔE -39 ± 3 kJ/mol
6. C/C=C/C(S)COC#N; barrier 348 ± 3 kJ/mol, ΔE 19 ± 3 kJ/mol

---

Reactions of CNC#CC(C)=C=C(C)F
1. CC#CC(C)=C=C=NC.F; barrier 179 ± 3 kJ/mol, ΔE 33 ± 3 kJ/mol  (loss of hydrogen fluoride)
2. C=C(C#CC)C#CNC.F; barrier 237 ± 3 kJ/mol, ΔE 45 ± 3 kJ/mol  (loss of hydrogen fluoride)
3. CN=C=C=C(C)/C=C(\C)F; barrier 246 ± 3 kJ/mol, ΔE -76 ± 3 kJ/mol  ([1,5] hydrogen shift)
4. C/N=C/C1=C(C)C/1=C(/C)F; barrier 300 ± 3 kJ/mol, ΔE -10 ± 3 kJ/mol